Calculated start, saddle point and product (gas phase, no zero-point energy; ±0.6 kcal/mol)

CC[C@@]1(O)CCB2S[C@@H]21 → CCC(=[OH+])C1S[B-]12CC2 ([1,3] shift of a group)

Reactant (Å):
C 2.00 -0.46 -1.27
C 1.07 0.60 -0.72
C -0.34 0.10 -0.42
O -0.82 -0.53 -1.60
C -0.36 -0.90 0.79
C -0.59 -0.13 2.14
B -1.50 0.91 1.46
S -2.97 0.92 0.49
C -1.17 1.30 0.03
H 1.60 -0.88 -2.19
H 2.16 -1.28 -0.57
H 2.98 -0.03 -1.50
H 1.48 1.03 0.20
H 0.98 1.42 -1.44
H -1.76 -0.70 -1.47
H 0.55 -1.49 0.81
H -1.20 -1.58 0.64
H 0.35 0.28 2.50
H -1.02 -0.78 2.90
H -1.04 2.26 -0.45

Transition state (Å), 30 kcal/mol above it:
C 1.83 -0.59 -1.50
C 1.07 0.58 -0.90
C -0.39 0.34 -0.64
O -0.95 -0.51 -1.51
C -0.30 -0.95 1.16
C -0.52 -0.11 2.41
B -1.22 0.49 1.19
S -2.83 0.79 0.31
C -1.15 1.42 -0.03
H 1.38 -0.89 -2.44
H 1.83 -1.46 -0.84
H 2.86 -0.31 -1.68
H 1.53 0.93 0.03
H 1.11 1.43 -1.59
H -1.92 -0.45 -1.34
H 0.73 -1.10 0.87
H -0.92 -1.82 1.02
H 0.36 0.35 2.83
H -1.18 -0.56 3.14
H -0.92 2.47 -0.13

Product (Å), at 17 kcal/mol:
C 1.99 -0.14 -1.26
C 1.06 1.07 -1.32
C -0.35 0.71 -1.01
O -0.88 -0.17 -1.81
C -0.63 -1.53 1.25
C -0.60 -0.50 2.43
B -1.27 -0.13 1.09
S -2.74 0.70 0.32
C -1.05 1.24 0.06
H 1.66 -0.92 -1.94
H 2.02 -0.55 -0.25
H 3.00 0.16 -1.53
H 1.39 1.84 -0.63
H 1.07 1.49 -2.33
H -1.81 -0.31 -1.49
H 0.32 -1.78 0.82
H -1.28 -2.38 1.39
H 0.37 -0.11 2.69
H -1.22 -0.74 3.29
H -0.66 2.10 0.58

Bond lengths, start to saddle to product (Å; atoms in order): C3–C5 1.56, 2.21, 3.19; C5–B7 2.24, 1.71, 1.54